Computed reactions, easiest found (gas phase, electronic energies; relative to separate molecules; products in contact; from a machine-learned potential, ±4 kJ/mol)

reactant: CC(=O)NC1CCC1.[CH2-][S+](C)C
product: C=C([O-])NC1CCC1.C[S+](C)C
barrier: 89 kJ/mol
reaction energy: 49 kJ/mol